Calculated relative energies of isomers, kcal/mol (gas phase, electronic energies; best shapes found; machine-learned potential)

| isomer | energy |
|---|---|
| C[BH-]=NC(C)=[SH+] | 0 |
| C/C=N\BCS | 7 ± 1 |
| C=NBC(C)S | 13 ± 1 |
| CC(S)N1BC1 | 35 ± 1 |
| BC/N=C(\C)S | 46 ± 1 |
| CC([S-])[NH+]1BC1 | 73 ± 1 |
| [CH2-]N1B[SH+]C1C | 75 ± 1 |

---

| isomer | energy |
|---|---|
| O=C1CSBC(Cl)N1 | 0 |
| OC1=NC(Cl)BSC1 | 12 ± 1 |
| OC1=CSBC(Cl)N1 | 17 ± 1 |

---

| isomer | energy |
|---|---|
| O=C/C(F)=C\CCF | 0 |
| C=C/C(F)=C\OCF | 15 ± 1 |
| FCOC1CC=C1F | 20 ± 1 |
| C/C=C(/F)[CH-]/[O+]=C/F | 62 ± 1 |

---

| isomer | energy |
|---|---|
| C=C/C=N\OCCO | 0 |
| C=CC1NOCCO1 | 4 ± 1 |
| C/C=C\NOCC=O | 7 ± 1 |
| C=COC(C=C)NO | 13 ± 1 |
| C=CC1OCC[NH+]1[O-] | 19 ± 1 |
| C=C=CNOCCO | 28 ± 1 |

---

| isomer | energy |
|---|---|
| C/C(=N/C=N)OC(N)=O | 0 |
| CC(=O)/N=C\NOC=N | 51 ± 1 |
| CC1=NCNOC(=N)O1 | 57 ± 1 |
| C/C(O)=N/CNOC#N | 67 ± 1 |

---

| isomer | energy |
|---|---|
| CC(=O)NC(C)C | 0 |
| C/C(O)=N\C(C)C | 13 ± 1 |
| C=C(O)NC(C)C | 25 ± 1 |

---

| isomer | energy |
|---|---|
| C=C(CC)C(C)(C)CC | 0 |
| C=CC(C)C(C)(C)CC | 2 ± 1 |
| CCC(C)(C)C1CCC1 | 5 ± 1 |

---

| isomer | energy |
|---|---|
| C=C1C=C(C(C)=O)C1(C)C | 0 |
| C#CC(C)(C)C(=C)C(C)=O | 12 ± 1 |
| C=C1CC1(C)C(=C)C(C)=O | 15 ± 1 |
| C=C(C(C)=O)C1(C)C=C1C | 25 ± 1 |
| C#CC(C)(C)C(=C)C(=C)O | 25 ± 1 |
| C=C=C(C)OC=C=C(C)C | 46 ± 1 |
| C[C-]1[O+]=C[C@@]23C[C@@]12C3(C)C | 75 ± 2 |

---

| isomer | energy |
|---|---|
| C=C=C(C#CC)NC=O | 0 |
| C#CC(=C=CC)NC=O | 3 ± 1 |
| C#CC1(C#CC)NCO1 | 43 ± 1 |
| C=C=C1C(=C)C12NCO2 | 54 ± 1 |

---

| isomer | energy |
|---|---|
| NC(=S)[C@@H]1NCCC[C@@H]1S | 0 |
| N=C(S)[C@@H]1NCCC[C@@H]1S | 13 ± 1 |
| N/C(S)=C1\NCCCC1S | 15 ± 1 |